Easiest calculated reactions found for ClCCCBr, by partner (gas phase, electronic energies; relative to the pair in contact; products in contact; from a machine-learned potential, ±0.6 kcal/mol)

| partner | products | barrier (kcal/mol) | reaction energy (kcal/mol) |
|---|---|---|---|
| cyanomethanide | N#CCCCCCl.[Br-] | 5.4 | -54.4 |
| acetaldehyde enolate | C=COCCCCl.[Br-] | 8.1 | -26.4 |
| bromide | BrCCCBr.[Cl-] | 18.7 | +6.0 |
| methoxymethyl cation | CC1C[Br+]1.COCCl | 27.4 | +3.2 |
| acetylium | CC(=[OH+])C(Br)CCCl | 54.3 | -9.2 |